Loss of fluoromethane: 6 computed examples (gas phase, electronic energies; products apart; closed-shell steps only; machine-learned potential)

barrier, reaction energy in eV
- FCC1CCC=C1C(F)F → CF.FC(F)C1=CCC=C1: 3.55 ± 0.03, 0.97 ± 0.03
- OCC1=CCCC1CF → CF.OCC1=CCC=C1: 3.63 ± 0.09, 0.99 ± 0.03
- CN(C)C1=CCCC1CF → CF.CN(C)C1=CCC=C1: 3.66 ± 0.03, 1.00 ± 0.03
- FCC1C=CCC1 → C1=CCC=C1.CF: 3.44 ± 0.02, 0.94 ± 0.02
- CC(=O)CC1=CCCC1CF → CC(=O)CC1=CCC=C1.CF: 3.59 ± 0.03, 0.99 ± 0.03
- CSN(C)C(=O)F → CF.CSN=C=O: 3.92 ± 0.02, 1.08 ± 0.02